Lowest calculated barriers found (gas phase, no zero-point energy; products apart)

Reactant: C=C(O)CC=C=CCC
Product: CC/C=C\C1CC(=O)C1
Reaction energy: -0.77 ± 0.02 eV
Barrier: 1.77 ± 0.02 eV

Reactant: C=C(O)CC=C=CCC
Product: CCC=C=CCC(C)=O
Reaction energy: -0.48 ± 0.02 eV
Barrier: 2.54 ± 0.02 eV

Reactant: C=C(O)CC=C=CCC
Product: C=C1CC/C(=C\CC)O1
Reaction energy: -1.06 ± 0.02 eV
Barrier: 2.97 ± 0.02 eV

Reactant: C=C(O)CC=C=CCC
Product: CCC#CCCC(C)=O
Reaction energy: -0.59 ± 0.02 eV
Barrier: 3.02 ± 0.09 eV

Reactant: C=C(O)CC=C=CCC
Product: C#CO.C=C/C=C\CC
Reaction energy: 1.62 ± 0.02 eV
Barrier: 3.39 ± 0.02 eV

Reactant: C=C(O)CC=C=CCC
Product: C=C=O.CC=C=CCC
Reaction energy: 0.69 ± 0.02 eV
Barrier: 3.94 ± 0.02 eV